Calculated reactions, lowest barriers found (gas phase, no zero-point energy; reactants and products apart; closed-shell steps only)

CC(=O)[C@H]1CCC[C@H]1O[N+](=O)[O-]

| product | barrier (kJ/mol) | reaction energy (kJ/mol) | kind |
|---|---|---|---|
| CC(=O)C1C=CCC1.O=[N+]([O-])O | 198 ± 4 | 66 ± 4 |  |
| C1=CCCC1.CC(=O)O[N+](=O)[O-] | 234 ± 4 | 68 ± 4 |  |
| C/C([O-])=C1/CCCC1O[N+](=O)O | 322 ± 9 | 219 ± 9 | [1,5] hydrogen shift |

CNC(=C=O)P(C)S

| product | barrier (kJ/mol) | reaction energy (kJ/mol) | kind |
|---|---|---|---|
| CNC=C=O.CP=S | 159 ± 2 | 104 ± 2 |  |
| C=[NH+]/C(=C/[O-])P(C)S | 161 ± 2 | 33 ± 2 | [1,4] hydrogen shift |
| CNC1(C=O)SP1C | 167 ± 2 | -33 ± 2 |  |
| C=N.CP(S)C#CO | 276 ± 2 | 181 ± 2 |  |

C[C@H](CO)[C@](O)(Br)CF

| product | barrier (kJ/mol) | reaction energy (kJ/mol) | kind |
|---|---|---|---|
| Br.CC(CO)C(=O)CF | 138 ± 3 | 52 ± 3 | loss of hydrogen bromide |
| Br.CC(CO)/C(O)=C\F | 180 ± 3 | 111 ± 3 | loss of hydrogen bromide |
| C=C(C)C(O)(Br)CF.O | 291 ± 3 | 50 ± 3 | loss of water |
| C/C(CO)=C(/Br)CF.O | 342 ± 3 | 84 ± 3 | loss of water |
| CC(CO)/C(Br)=C/F.O | 350 ± 3 | 75 ± 3 | loss of water |
| CC(CO)/C(Br)=C\F.O | 354 ± 3 | 83 ± 3 | loss of water |

CCC/C(=C(/C)N)C(Cl)CC

| product | barrier (kJ/mol) | reaction energy (kJ/mol) | kind |
|---|---|---|---|
| CCC[C@H](C(C)=N)[C@@H](Cl)CC | 266 ± 3 | -8 ± 3 | [1,3] hydrogen shift |
| C=C(C(C)=N)C(Cl)CC.CC | 306 ± 3 | 75 ± 3 | loss of ethane |
| C.CCCC(=C=N)C(Cl)CC | 451 ± 9 | 112 ± 3 | loss of methane |

CC(=O)[C@H]1CCC[C@@H]1O[N+](=O)[O-]

| product | barrier (kJ/mol) | reaction energy (kJ/mol) | kind |
|---|---|---|---|
| CC(=O)C1CCCC1=O.O=NO | 181 ± 4 | -103 ± 4 |  |

C=C(F)/C=N/C.O=CN1SC1F

| product | barrier (kJ/mol) | reaction energy (kJ/mol) | kind |
|---|---|---|---|
| CN/C=C(/F)CC1(F)SN1C=O | 175 ± 4 | -86 ± 4 | addition |
| C=N[C@H](OCN1S[C@H]1F)C(=C)F | 176 ± 4 | 19 ± 4 | addition |